Computed reactant, transition state and product (electronic energies, gas phase; from a machine-learned potential, ±0.4 kcal/mol)

C[C@@H](F)[C@@H]1CN1 → [CH2-]/[NH+]=C\C(C)F (ring opening)

Reactant (Å):
C -0.07 -1.83 -0.66
C 0.65 -0.62 -0.10
F 1.83 -0.44 -0.82
C -0.16 0.63 -0.21
C 0.07 1.75 0.72
N -1.07 0.85 0.92
H -0.29 -1.68 -1.71
H -1.00 -1.98 -0.12
H 0.54 -2.72 -0.56
H 0.92 -0.78 0.94
H -0.52 0.87 -1.20
H -0.12 2.75 0.36
H 0.85 1.66 1.46
H -1.92 1.29 0.60

Transition state (Å), 49.7 kcal/mol above it:
C -0.01 -1.89 -0.85
C 0.45 -0.62 -0.16
F 1.68 -0.27 -0.75
C -0.54 0.48 -0.28
C 0.24 1.89 1.02
N -0.92 1.17 0.84
H -0.22 -1.68 -1.90
H -0.91 -2.26 -0.38
H 0.76 -2.65 -0.80
H 0.66 -0.79 0.89
H -1.04 0.62 -1.23
H 0.63 2.48 0.20
H 0.79 1.83 1.95
H -1.86 1.45 1.07

Product (Å), at 20.0 kcal/mol:
C 0.13 -1.73 -1.27
C 0.39 -0.55 -0.38
F 1.39 0.25 -1.02
C -0.81 0.24 -0.10
C 0.29 1.70 1.51
N -0.75 1.22 0.83
H -0.32 -1.40 -2.21
H -0.55 -2.43 -0.78
H 1.06 -2.24 -1.50
H 0.87 -0.85 0.56
H -1.75 0.09 -0.59
H 1.28 1.38 1.26
H 0.09 2.44 2.26
H -1.63 1.65 1.04

Bond lengths, start to saddle to product (Å; atoms in order): C4–C5 1.47, 2.07, 2.43


C/N=N\C#CCl → C=NN=C=CCl ([1,5] hydrogen shift)

Reactant (Å):
C 0.50 -0.88 -0.94
N -0.68 -1.40 -0.25
N -1.20 -0.69 0.64
C -0.66 0.54 0.92
C -0.35 1.64 1.33
Cl 0.12 3.11 1.84
H 0.21 -0.01 -1.54
H 0.90 -1.66 -1.58
H 1.25 -0.55 -0.22

Transition state (Å), 42.5 kcal/mol above it:
C 0.39 -0.62 -0.87
N -0.59 -1.37 -0.33
N -1.38 -0.93 0.62
C -1.08 0.32 1.04
C 0.03 0.97 0.96
Cl 0.66 2.51 1.13
H 0.12 0.32 -1.36
H 1.18 -1.20 -1.33
H 0.78 0.12 0.33

Product (Å), at -20.8 kcal/mol:
C -0.57 -0.99 -1.92
N -0.02 -1.09 -0.77
N -0.67 -0.26 0.18
C 0.06 0.30 1.01
C 0.70 0.96 1.94
Cl 1.24 2.58 1.68
H -1.41 -0.33 -2.10
H -0.15 -1.58 -2.71
H 0.93 0.52 2.89

Changing bonds at start, saddle and product (Å; atoms numbered as listed): C1–H9 1.09, 1.46, 5.26; C5–H9 3.12, 1.31, 1.08